Lowest calculated barriers found (electronic energies, gas phase; relative to separate molecules; ±0.6 kcal/mol)

reaction, reaction energy, barrier (kcal/mol)
CC(=O)OCN=C=O.O -> CC(=O)OCNC(=O)O | -26.1 | 35.7
CC(=O)OCN=C=O.O -> CC(O)(O)OCN=C=O | +3.1 | 42.6
CC(=O)OCN=C=O.O -> CC1(O)OCNC(=O)O1 | -8.9 | 42.7
CC(=O)OCN=C=O.O -> CC(=O)OCN=C(O)O | -8.3 | 43.4
CC(=O)OCN=C=O.O -> CC1(O)OCN=C(O)O1 | +1.0 | 51.1